Computed barriers for different R in [R]C=C=C with methylborane (gas phase, no zero-point energy; relative to separate molecules; lowest routes found; ±0.6 kcal/mol)

R = fluoromethyl: BC.C=C=CCF → BC(CF)C(=C)C

R,barrier / kcal/mol,reaction energy / kcal/mol
trifluoromethyl,12.2,-41.1
difluoromethyl,12.7,-39.6
cyanomethyl,14.9,-39.4
fluoromethyl,14.9,-37.7
H,15.1,-38.2
methoxymethyl,15.2,-36.2
trifluoromethoxy,15.4,-41.0
fluoro,16.1,-40.0